Loss of hydrogen sulfide: 10 computed examples (gas phase, electronic energies; products apart; closed-shell steps only; from a machine-learned potential, ±3 kJ/mol)

reaction energy, barrier in kJ/mol
CCC/N=C/CS → C=C/N=C/CC.S: +75, 306
C[C@H](S)[C@H](CN)CS → C/C=C(\CN)CS.S: +77, 295
C=C1CCC1(O)S → C=C1CCC1=O.S: +32, 187
C[C@H](S)[C@H](CN)CS → C=CC(CN)CS.S: +89, 299
COC(C)(S)CCC=O → CO/C(C)=C/CC=O.S: +76, 240
C#CN(OC(C)C)C(O)S → C#CN(C=O)OC(C)C.S: +10, 145
COC(C)(S)CCC=O → CO/C(C)=C\CC=O.S: +84, 217
CC/C(O)=C(/C)S → C=C=C(O)CC.S: +155, 366
CN(/C=C\N)CCCS → C=CCN(C)/C=C\N.S: +94, 332
COC(C)(S)CCC=O → C=C(CCC=O)OC.S: +73, 218